Calculated reactions and barriers (gas phase, no zero-point energy; products apart; closed-shell steps only; from a machine-learned potential)

CC/[C:1](C)=[C:2](\C)C(C)C[BH:3]N>>CC[C@@:1]1(C)[C@H:2](C)[C@H](C)C[B:3]1N
broken B3-H4; formed C1-B3, C2-H4
barrier 195 ± 4 kJ/mol; ΔE -80 ± 3 kJ/mol

C/C([CH2:1]C)=[C:2](\C(C)CBN)[CH3:3]>>CC1=[C:2]([C@H](C)CBN)[C@H:1]1C.[CH4:3]
broken C1-H4, C2-C3; formed C1-C2, C3-H4
barrier 484 ± 9 kJ/mol; ΔE 188 ± 3 kJ/mol


CO/C=[CH:1]/C[NH2:2]>>CO/C=[C-:1]/C[NH3+:2]
broken C1-H3; formed N2-H3
barrier 310 ± 2 kJ/mol; ΔE 302 ± 2 kJ/mol

NC/[CH:3]=C/[O:2][CH3:1]>>NC[CH:3](C=[O:2])[CH3:1]
broken C1-O2; formed C1-C3
barrier 317 ± 9 kJ/mol; ΔE -82 ± 2 kJ/mol

NC/[CH:1]=[CH:2]/O[CH3:3]>>NC[CH:1]1[CH2:2]O[CH2:3]1
broken C3-H4; formed C1-C3, C2-H4
barrier 348 ± 2 kJ/mol; ΔE 19 ± 2 kJ/mol

CO/[CH:1]=[CH:2]/C[NH2:3]>>CO[CH2:1][CH:2]1C[NH:3]1
broken N3-H4; formed C1-H4, C2-N3
barrier 350 ± 2 kJ/mol; ΔE 58 ± 2 kJ/mol

CO/C=[CH:1]/[CH2:2][NH2:3]>>COC=[CH2:1].[CH2:2]=[NH:3]
broken C1-C2, N3-H4; formed C1-H4
barrier 397 ± 2 kJ/mol; ΔE 92 ± 2 kJ/mol

CO/C=C/[CH2:1][NH2:2]>>CO/C=C/[CH:1]=[NH:2].[H:3][H:4]
broken C1-H3, N2-H4; formed H3-H4
barrier 463 ± 2 kJ/mol; ΔE 107 ± 2 kJ/mol


CC(C)(C)CO/C=C/OC([CH3:1])=[O:2]>>CC(C)(C)CO/C=C/OC(=[CH2:1])[OH:2]
broken C1-H3; formed O2-H3
barrier 313 ± 2 kJ/mol; ΔE 109 ± 2 kJ/mol

CC(C)(C)CO/C=C/[O:1][C:2](=O)[CH3:3]>>CC(C)(C)CO/C=C/[OH:1].O=[C:2]=[CH2:3]
broken O1-C2, C3-H4; formed O1-H4
barrier 323 ± 2 kJ/mol; ΔE 165 ± 2 kJ/mol